Isomers, calculated energies in kcal/mol (gas phase, no zero-point energy; best shapes found; machine-learned potential, ±0.5 kcal/mol)

CP1CCC(=O)C1  0.0
CP1CC=C(O)C1  9.3
CP(C)/C=C/C=O  19.4
CP(C)CC=C=O  22.7
CP(C)CC#CO  51.2